Calculated reactions (electronic energies, gas phase; relative to separate molecules; closed-shell steps only; from a machine-learned potential)

**CC1C=NC1.C[C@H](P)[C@H](C)P**
- C[C@H]1CN[C@H]1P[C@@H](C)[C@H](C)P: barrier 35.2 ± 0.8 kcal/mol
- C[C@H]1CN[C@@H]1P[C@@H](C)[C@H](C)P: barrier 38.2 ± 0.8 kcal/mol
- CC1CN(P[C@@H](C)[C@H](C)P)C1: barrier 68.8 ± 2.2 kcal/mol

* * *

**N/C=N/NCBr**
- C=[NH+]/N=C/N.[Br-]: barrier 17.9 ± 0.5 kcal/mol
- N=CNNCBr: barrier 53.0 ± 0.4 kcal/mol

* * *

**CN(C)C(N)=O**
- C[NH+](C)C(=N)[O-]: barrier 44.7 ± 0.4 kcal/mol
- CN(C)C(=N)O: barrier 45.1 ± 0.4 kcal/mol
- C/N=C(\N)OC: barrier 75.4 ± 0.4 kcal/mol
- CN1CC1(N)O: barrier 79.7 ± 0.4 kcal/mol
- C/N=C(\[O-])[NH2+]C: barrier 92.2 ± 0.4 kcal/mol

* * *

**C=C(SC)C(C)CC**
- C/C=C(\C)SC.C=C: barrier 59.2 ± 0.6 kcal/mol
- [CH2-]/[S+]=C(\C)C(C)CC: barrier 83.2 ± 2.1 kcal/mol
- CC[C@H]1C[C@]1(C)SC: barrier 86.5 ± 2.1 kcal/mol
- C=C=C(C)CC.CS: barrier 89.3 ± 0.6 kcal/mol
- CS[C@H]1CCC[C@H]1C: barrier 105.9 ± 0.6 kcal/mol

* * *

**NNC(=O)ONS**
- N=S.NNC(=O)O: barrier 24.6 ± 0.5 kcal/mol
- N/N=C(/O)ONS: barrier 57.8 ± 0.5 kcal/mol
- N=O.NNC(=O)S: barrier 64.0 ± 0.5 kcal/mol
- NN[C]O.O=NS: barrier 72.2 ± 0.5 kcal/mol

* * *

**CC(=O)[C@H](C)O[C@H](C)OP**
- CC(=O)O[C@@H](C)[C@@H](C)OP: barrier 60.4 ± 0.7 kcal/mol
- C/C=C(\C)O.CC(=O)OP: barrier 61.3 ± 0.8 kcal/mol
- C/C=C(/C)O.CC(=O)OP: barrier 61.6 ± 0.7 kcal/mol
- CC(=O)OC(C)C(C)=O.P: barrier 70.4 ± 0.7 kcal/mol
- C=C(O)[C@H](C)O[C@H](C)OP: barrier 71.5 ± 0.7 kcal/mol
- C=CC(C)=O.CC(O)OP: barrier 72.9 ± 0.7 kcal/mol
- CC=O.C[C@@H]1OP[C@H](C)O1: barrier 85.9 ± 0.7 kcal/mol
- C=C=O.CCOC(C)OP: barrier 92.1 ± 0.8 kcal/mol

* * *

**B/C(OC1CC1)=C(/C)F**
- C/C(F)=C1/[BH2-]CCC=[O+]1: barrier 25.7 ± 0.7 kcal/mol

* * *

**C=CCN1CCC1(O)Cl**
- C=CCN1CCC1=O.Cl: barrier 6.3 ± 0.6 kcal/mol
- C=CCNCCC(=O)Cl: barrier 36.6 ± 0.6 kcal/mol
- C=CC.OC1(Cl)CC=N1: barrier 58.4 ± 0.6 kcal/mol
- C[C@H]1CN2CC[C@]2(Cl)O1: barrier 60.6 ± 0.7 kcal/mol
- C=CCN(CC)C(=O)Cl: barrier 81.6 ± 0.6 kcal/mol

* * *

**CC1=C2[C-]3COC[N+]123**
- CC#CC1=NCOC1: barrier 8.0 ± 0.6 kcal/mol
- CC1=NCOCC#C1: barrier 11.3 ± 0.6 kcal/mol

* * *

**NS[C@H]1CCOC[C@@H]1N**
- N.NC1COCCC1=S: barrier 59.2 ± 0.6 kcal/mol
- N.NSC1C=COCC1: barrier 78.4 ± 0.6 kcal/mol
- C=C[C@H](SN)[C@@H](N)CO: barrier 83.1 ± 0.6 kcal/mol
- C=C(N)C(CCO)SN: barrier 86.8 ± 0.6 kcal/mol
- NSC[C@H]1COC[C@@H]1N: barrier 93.8 ± 0.6 kcal/mol
- N=CCOCCCSN: barrier 110.1 ± 0.7 kcal/mol

* * *

**S=C1O[C@H]2CC[C@@H]1C2**
- O=C(S)C1CC=CC1: barrier 61.2 ± 0.7 kcal/mol
- S[C@]12O[C@@H]3C[C@H]1[C@H]2C3: barrier 75.2 ± 0.6 kcal/mol
- SC1=C2CCC(C2)O1: barrier 77.1 ± 0.6 kcal/mol

* * *

**CC(=O)CN(C)OCF**
- C=NC.CC(=O)OCF: barrier 54.1 ± 0.6 kcal/mol
- C=NCC(C)=O.OCF: barrier 57.0 ± 0.6 kcal/mol
- C/N=C/C(C)=O.OCF: barrier 57.1 ± 0.6 kcal/mol
- C/C(O)=C\N(C)OCF: barrier 66.6 ± 0.6 kcal/mol
- C=C(O)CN(C)OCF: barrier 69.6 ± 0.6 kcal/mol